Computed reactions, easiest found (gas phase, no zero-point energy; products apart; closed-shell steps only; from a machine-learned potential)

CSN1CC(Cl)O1
  C=NSC.O=CCl   activation energy 18.4 ± 2.1 kcal/mol; ΔE -32.3 ± 0.5 kcal/mol  (retro-[2+2] cycloaddition)

C=C(N)C(C)(F)C(=O)PS
  C[C@@]1(F)C(=O)PS[C@]1(C)N   activation energy 24.1 ± 0.7 kcal/mol; ΔE -15.2 ± 0.7 kcal/mol
  C[C@]1(F)C(=O)P(S)C[C@@H]1N   activation energy 42.6 ± 0.7 kcal/mol; ΔE -16.6 ± 0.7 kcal/mol
  C=C(N)C(C)(F)/C(O)=P\S   activation energy 47.9 ± 0.7 kcal/mol; ΔE 10.8 ± 0.7 kcal/mol  ([1,3] hydrogen shift)
  C=C(N)[C@](C)(F)[C@@H]1OP1S   activation energy 57.6 ± 2.1 kcal/mol; ΔE 0.2 ± 0.7 kcal/mol
  C#CN.C/C(F)=C(\O)PS   activation energy 74.5 ± 0.7 kcal/mol; ΔE 54.5 ± 0.7 kcal/mol

CN[C@]1(SC)[C@@H](C)[C@H]1C
  C/N=C1/[C@H](C)[C@@H]1C.CS   activation energy 54.8 ± 0.6 kcal/mol; ΔE 30.5 ± 0.6 kcal/mol  (loss of methanethiol)
  CCC(C)/C(=N/C)SC   activation energy 59.9 ± 2.1 kcal/mol; ΔE -15.3 ± 0.6 kcal/mol

COCC(Cl)C=O
  C=C(Cl)C=O.CO   activation energy 57.3 ± 0.5 kcal/mol; ΔE 13.5 ± 0.5 kcal/mol  (loss of methanol)
  CO/C=C/C=O.Cl   activation energy 59.9 ± 0.5 kcal/mol; ΔE 5.7 ± 0.5 kcal/mol  (loss of hydrogen chloride)
  CO/C=C\C=O.Cl   activation energy 61.2 ± 0.5 kcal/mol; ΔE 9.8 ± 0.5 kcal/mol  (loss of hydrogen chloride)
  COC(C=O)CCl   activation energy 61.4 ± 0.5 kcal/mol; ΔE -0.6 ± 0.5 kcal/mol
  COC/C(Cl)=C\O   activation energy 69.0 ± 0.5 kcal/mol; ΔE 4.2 ± 0.5 kcal/mol  ([1,3] hydrogen shift)
  COCC=C=O.Cl   activation energy 78.4 ± 2.1 kcal/mol; ΔE 14.5 ± 0.5 kcal/mol  (loss of hydrogen chloride)

COC1=C(S)CSN=C1F
  COC1=C(S)[CH-][S+]=NC1F   activation energy 54.7 ± 0.7 kcal/mol; ΔE 17.2 ± 0.7 kcal/mol  (hydrogen shift)
  COC1=C(F)NSC=C1S   activation energy 59.7 ± 0.7 kcal/mol; ΔE 13.4 ± 0.7 kcal/mol  ([1,5] hydrogen shift)
  COC1=C(F)NSCC1=S   activation energy 63.2 ± 0.8 kcal/mol; ΔE 8.0 ± 0.7 kcal/mol  ([1,5] hydrogen shift)
  CC1([O-])C(=[SH+])CSN=C1F   activation energy 71.7 ± 0.8 kcal/mol; ΔE 41.6 ± 0.7 kcal/mol  ([1,2] shift of a group)
  COC1C(=S)CSN=C1F   activation energy 74.0 ± 0.7 kcal/mol; ΔE 5.4 ± 0.7 kcal/mol

CNC(N)CSC
  CN.CSCC=N   activation energy 55.9 ± 0.5 kcal/mol; ΔE 16.1 ± 0.5 kcal/mol  (loss of methylamine)
  C/N=C/CSC.N   activation energy 58.1 ± 0.5 kcal/mol; ΔE 9.4 ± 0.5 kcal/mol  (loss of ammonia)
  CN/C=C/SC.N   activation energy 67.7 ± 0.5 kcal/mol; ΔE 12.4 ± 0.5 kcal/mol  (loss of ammonia)
  C=C(N)NC.CS   activation energy 73.7 ± 0.6 kcal/mol; ΔE 13.7 ± 0.5 kcal/mol  (loss of methanethiol)

C=C(O)[C@H](Br)[C@@H]1C=NC1
  C=N/C=C/C(Br)C(=C)O   activation energy 35.3 ± 0.6 kcal/mol; ΔE -5.8 ± 0.6 kcal/mol  (ring opening)
  O=C1C[C@@H]2NC[C@@H]2[C@H]1Br   activation energy 37.7 ± 0.6 kcal/mol; ΔE -23.5 ± 0.6 kcal/mol
  C=N/C=C\C(Br)C(=C)O   activation energy 39.1 ± 0.6 kcal/mol; ΔE -5.8 ± 0.6 kcal/mol  (ring opening)
  Br.C=C(O)/C=C1\C=NC1   activation energy 48.4 ± 0.6 kcal/mol; ΔE 15.9 ± 0.6 kcal/mol  (loss of hydrogen bromide)
  O/C(=C/Br)CN1C=CC1   activation energy 54.9 ± 0.6 kcal/mol; ΔE 13.5 ± 0.6 kcal/mol  ([3,3] sigmatropic shift)
  C#N.C=CC(Br)C(=C)O   activation energy 55.1 ± 2.1 kcal/mol; ΔE -0.2 ± 0.6 kcal/mol  (retro-[2+2] cycloaddition)
  O=C1CN2CC(C2)C1Br   activation energy 59.2 ± 0.6 kcal/mol; ΔE -13.2 ± 0.7 kcal/mol

Cl[C@H]1P[C@@H]2B[C@H]12
  ClC1C=CBP1   activation energy 18.8 ± 0.4 kcal/mol; ΔE -37.1 ± 0.4 kcal/mol